[R]C(C)Br with borohydride (loss of bromide): computed barriers against R (gas phase, electronic energies; relative to the pair in contact; products in contact; lowest routes found; machine-learned potential, ±3 kJ/mol)

R = 4-nitrophenyl: CC(Br)c1ccc([N+](=O)[O-])cc1.[BH4-] → B.CCc1ccc([N+](=O)[O-])cc1.[Br-]

| R | barrier relative to R = H (kJ/mol) | reaction energy (kJ/mol) |
|---|---|---|
| methoxycarbonyl | -6 | -74 |
| H | 0 | -69 |
| isopropyl | 8 | -72 |
| 4-nitrophenyl | 11 | -71 |
| 4-methoxyphenyl | 17 | -66 |
| methoxymethyl | 26 | -65 |
(R = H: 61 kJ/mol)